Hydrogen shift, calculated barrier (gas phase, electronic energies; closed-shell steps only; machine-learned potential, ±2 kJ/mol)

(barrier; kJ/mol)
COC1=CN(O)CC1>>COC1=C[NH+](O)C[CH-]1  302
C1COCNN1>>[CH-]1N[NH2+]CCO1  310
O=C(O)C(=O)Cc1ccccc1>>O=C(O)C(=O)/C=C1/C=CC=CC1  381
C=C1SCO[C@H](O)[C@@H]1C>>C=C1[SH+]COC(O)[C-]1C  329
[O+]#CC1=C(Cl)NC[BH2-]1>>O=C=C1BCNC1Cl  196
C=C1CCC(C)CN1>>C=C1CC[C-](C)C[NH2+]1  339
C[C@H]1C=C(F)O[C@@H]1Cl>>CC1CC(F)=[O+][C-]1Cl  293
BrCCC1CNC1>>BrCC[C-]1C[NH2+]C1  319
CC1=NNC=CC1N>>CC1=C(N)C=C[NH2+][N-]1  194
FC1=C(P)NCN1>>FC1=C(P)[NH2+]C[N-]1  230
CCC1=CCC(C)(Cl)O1>>CCC1=C[CH-]C(C)(Cl)[OH+]1  385